Easiest calculated reactions found for C=C/C=C/OC(F)(F)F, by partner (gas phase, no zero-point energy; relative to separate molecules; from a machine-learned potential, ±0.9 kcal/mol)

aniline: NC1=CC=C[C@@H]2[C@@H](OC(F)(F)F)C=CC[C@H]12, barrier 36 kcal/mol, ΔE -13 kcal/mol
pyridine: FC(F)(F)O/C=C/[C@@H]1C[C@H]2C=C[C@@H]1C=N2, barrier 32 kcal/mol, ΔE -2 kcal/mol
cyclopentadiene: FC(F)(F)O/C=C/[C@@H]1C[C@@H]2C=C[C@H]1C2, barrier 19 kcal/mol, ΔE -25 kcal/mol
1,3-butadiene: C=C[C@@H]1CCC=C[C@@H]1OC(F)(F)F, barrier 20 kcal/mol, ΔE -41 kcal/mol
phosphine: C/C=C\C(P)OC(F)(F)F, barrier 34 kcal/mol, ΔE -20 kcal/mol
dimethylborane: CB(C)CC/C=C/OC(F)(F)F, barrier 4 kcal/mol, ΔE -30 kcal/mol
ozone: C=C[C@@H]1OOO[C@H]1OC(F)(F)F, barrier 4 kcal/mol, ΔE -57 kcal/mol
hydrogen cyanide: N#CC/C=C\COC(F)(F)F, barrier 36 kcal/mol, ΔE -24 kcal/mol